Calculated reactions (gas phase, electronic energies; relative to separate molecules; closed-shell steps only)

reactant: CCC([S:3][S:2][CH2:1]C)=[NH:4]
product: CCC(=[S:3])[NH2:4].C[CH:1]=[S:2]
bonds: broken C1-H5, S2-S3; formed N4-H5
barrier: 186 ± 2 kJ/mol

reactant: CCSSC(=[NH:1])[CH2:2]C
product: CCSS/C([NH2:1])=[CH:2]\C
bonds: broken C2-H3; formed N1-H3
barrier: 286 ± 2 kJ/mol

reactant: CCC([S:2][S:1]CC)=[NH:3]
product: CCC(=[S:2])[NH:3][S:1]CC
bonds: broken S1-S2; formed S1-N3
barrier: 300 ± 9 kJ/mol

reactant: CCC(=N)S[S:3][CH2:2][CH3:1]
product: CCC(=N)S[SH:3].[CH2:1]=[CH2:2]
bonds: broken C1-H4, C2-S3; formed S3-H4
barrier: 315 ± 2 kJ/mol

reactant: CC[C:3](=N)[S:2]SC[CH3:1]
product: CC[C:3](=N)[CH2:1]CS[SH:2]
bonds: broken C1-H4, S2-C3; formed C1-C3, S2-H4
barrier: 359 ± 3 kJ/mol

reactant: CCSS[C:1](=[NH:2])[CH2:3]C
product: CCSS[C:1]#[N:2].C[CH3:3]
bonds: broken C1-C3, N2-H4; formed C3-H4
barrier: 435 ± 2 kJ/mol

* * *

reactant: C[C@H]1[C@](O)(CBr)C[NH:3][C@H:2]1[CH3:1]
product: C[C@@H]([C@](O)(CBr)C[NH2:3])[CH:2]=[CH2:1]
bonds: broken C1-H4, C2-N3; formed N3-H4
barrier: 274 ± 3 kJ/mol

reactant: C[C@@H]1NC[C@@:1]([OH:2])([CH2:3]Br)[C@@H]1C
product: Br[CH3:3].C[C@@H]1NC[C:1](=[O:2])[C@@H]1C
bonds: broken C1-C3, O2-H4; formed C3-H4
barrier: 391 ± 3 kJ/mol

reactant: C[C@@H]1NC[C@@:1](O)([CH2:2]Br)[C@@H:3]1C
product: CC(NC/[C:1](O)=[CH:2]\Br)[CH2:3]C
bonds: broken C1-C3, C2-H4; formed C3-H4
barrier: 442 ± 3 kJ/mol

* * *

reactant: CP12=NC1C2[OH:1].S=[C:2]1CS[CH:3]1S
product: CP12=NC1C2[O:1][C:2](=S)CS[CH2:3]S
bonds: broken O1-H4, C2-C3; formed O1-C2, H4-C3
barrier: 282 ± 4 kJ/mol

reactant: CP12=NC1C2[OH:1].S=[C:2]1C(S)S[CH2:3]1
product: CP12=NC1C2[O:1][C:2](=S)C(S)S[CH3:3]
bonds: broken O1-H4, C2-C3; formed O1-C2, H4-C3
barrier: 295 ± 4 kJ/mol